Easiest reactions found, calculated (electronic energies, gas phase; products apart; closed-shell steps only)

Start: NC(O)CCCO
- N.O=CCCCO: reaction energy 37 ± 2 kJ/mol   Ea = 178 ± 2 kJ/mol  (loss of ammonia)
- N=CCCCO.O: reaction energy 46 ± 2 kJ/mol   Ea = 246 ± 2 kJ/mol  (loss of water)
- C=CCC(N)O.O: reaction energy 45 ± 2 kJ/mol   Ea = 301 ± 2 kJ/mol  (loss of water)
- CCCO.NC=O: reaction energy 0 ± 2 kJ/mol   Ea = 339 ± 2 kJ/mol
Start: CCCCCC(=C=O)NC
- CC[C@@H]1CC[C@@]1(C=O)NC: reaction energy -19 ± 3 kJ/mol   Ea = 181 ± 3 kJ/mol
- C=N.CCCCCC#CO: reaction energy 171 ± 3 kJ/mol   Ea = 266 ± 3 kJ/mol
- CCCCC=C=C=O.CN: reaction energy 115 ± 3 kJ/mol   Ea = 286 ± 3 kJ/mol  (loss of methylamine)
Start: C=C(C)CC(N)O
- C=C(C)CC=O.N: reaction energy 47 ± 2 kJ/mol   Ea = 169 ± 2 kJ/mol  (loss of ammonia)
- C=C(C)C.NC=O: reaction energy -1 ± 2 kJ/mol   Ea = 179 ± 2 kJ/mol
- C=C(C)C.N=CO: reaction energy 44 ± 2 kJ/mol   Ea = 202 ± 2 kJ/mol
- C=C(C)CC=N.O: reaction energy 58 ± 2 kJ/mol   Ea = 228 ± 2 kJ/mol  (loss of water)
- C=C(C)/C=C\N.O: reaction energy 54 ± 2 kJ/mol   Ea = 241 ± 2 kJ/mol  (loss of water)
Start: COP(OC)OCc1ccc([N+](=O)[O-])cc1
- COP(OC)OCc1ccc(ON=O)cc1: reaction energy 7 ± 5 kJ/mol   Ea = 271 ± 5 kJ/mol  ([1,2] shift of a group)
Start: CC(=O)C1=C(C)[C@@H]2N[C@@H]2O1
- CC(=O)C(=O)/C(C)=C\C=N: reaction energy -42 ± 3 kJ/mol   Ea = 143 ± 3 kJ/mol
- CC(=O)C1OC=NC=C1C: reaction energy -73 ± 3 kJ/mol   Ea = 191 ± 3 kJ/mol
- C=C(O)C1=C(C)[C@@H]2N[C@@H]2O1: reaction energy 49 ± 3 kJ/mol   Ea = 285 ± 3 kJ/mol  ([1,3] hydrogen shift)
- CC(=O)C(=O)[C@@H](C)[C@H]1C=N1: reaction energy 56 ± 3 kJ/mol   Ea = 291 ± 3 kJ/mol
- CC(=O)/C(O)=C(\C)C1C=N1: reaction energy 81 ± 3 kJ/mol   Ea = 291 ± 3 kJ/mol
Start: CO/C=C(/N)C(C)(Cl)CCl
- COCC(=N)C(C)(Cl)CCl: reaction energy -22 ± 3 kJ/mol   Ea = 261 ± 3 kJ/mol  ([1,3] hydrogen shift)
- CO/C=C(/N)CC(C)(Cl)Cl: reaction energy -5 ± 3 kJ/mol   Ea = 268 ± 3 kJ/mol
Start: COP(OC)OCC(C)C
- C=C(C)C.COP(O)OC: reaction energy 50 ± 3 kJ/mol   Ea = 286 ± 3 kJ/mol
- CC(C)C=O.COPOC: reaction energy 159 ± 3 kJ/mol   Ea = 289 ± 3 kJ/mol
- C=O.COPOCC(C)C: reaction energy 180 ± 3 kJ/mol   Ea = 298 ± 3 kJ/mol  (loss of formaldehyde)
- CCC(C)OP(OC)OC: reaction energy -8 ± 3 kJ/mol   Ea = 337 ± 3 kJ/mol
- C.C=O.CC(C)COP=O: reaction energy 96 ± 3 kJ/mol   Ea = 340 ± 3 kJ/mol
Start: CN(C)CC(N)(O)Br
- Br.CN(C)CC(N)=O: reaction energy -9 ± 2 kJ/mol   Ea = 21 ± 2 kJ/mol  (loss of hydrogen bromide)
- CN(C)CC(=O)Br.N: reaction energy 31 ± 2 kJ/mol   Ea = 173 ± 2 kJ/mol  (loss of ammonia)
- CN(C)CC(=N)Br.O: reaction energy 71 ± 2 kJ/mol   Ea = 270 ± 2 kJ/mol  (loss of water)